[4+2] cycloaddition, calculated (gas phase, electronic energies; relative to separate molecules; from a machine-learned potential, ±0.8 kcal/mol)

(reaction energy; kcal/mol)
C#CC(=O)C=C.NSC1=NC1Cl | C=CC1=C=CN2[C@@H](Cl)[C@]2(SN)O1 | 1
BrC1=CC=NC=C1.N1OC2=C(OO2)P1 | BrC1=C[C@@H]2N=C[C@H]1[C@@]13OO[C@@]21ONP3 | -46
O=C=C1SC1Cl.S=C=C1C=CO1 | O=C1[C@@H]2C=C(O2)C(=S)[C@@]12S[C@@H]2Cl | -35
CC(N)C#CCl.Clc1coc(Cl)n1 | C[C@@H](N)C1=C(Cl)[C@@]2(Cl)N=C(Cl)[C@@H]1O2 | -27
CN1CC=CS1.N=C=C(S)C=O | CN1C[C@@H]2C(=N)C(S)=CO[C@@H]2S1 | -37
FC1(Br)C=CC1.O=NC(=O)Cl | F[C@@]1(Br)C[C@@H]2ON=C(Cl)O[C@@H]21 | -34
N=CC1(O)CC1.NC(=S)C1=CS1 | NC1=C2S[C@@H]2[C@@H](C2(O)CC2)NS1 | -26
C=CC(=C)C=S.OC=C=C(O)Br | O/C(Br)=C1\CC=C(C=S)CC1O | -64
O=C=C1SC1Cl.S=C=C1C=CO1 | O=C1C(=S)C2=C[C@@H](O2)[C@]12S[C@H]2Cl | -35
CC(N)C#CCl.Clc1coc(Cl)n1 | C[C@@H](N)C1=C(Cl)[C@@H]2O[C@@]1(Cl)N=C2Cl | -28
C=NC1=CC1F.NC1CN=C1Cl | N[C@@H]1CN2CN=C3[C@@H](F)[C@@H]3[C@]12Cl | -32
C=CC(=C)C=S.OC=C=C(O)Br | O/C=C1/CC=C(C=S)CC1(O)Br | -72